Isomers, calculated energies in kcal/mol (electronic energies, gas phase; best shapes found; machine-learned potential)

COc1ccc(CC#N)cc1 < COc1ccc2c(c1)C=NC2 < [C-]#[N+]Cc1ccc(OC)cc1 < C=C1C=CC(C#N)(OC)C=C1
0.0, 1.1 ± 0.8, 23.3 ± 0.8, 34.1 ± 0.8

---

CC(C)(F)Cl < CC(F)CCl < CCC(F)Cl < CC(Cl)CF < FCCCCl
0.0, 5.0 ± 0.3, 5.1 ± 0.3, 6.2 ± 0.3, 7.6 ± 0.3

---

C=N/N=C(\C)CC < C/C=C(C)/N=N/C < C=NN/C(C)=C\C < C=NN/C(C)=C/C < C=NNC1(C)CC1
0.0, 4.8 ± 0.5, 6.9 ± 0.5, 8.1 ± 0.5, 17.4 ± 0.5

---

C=C(C=O)C=C(F)F < CC(=C=O)C=C(F)F < OC1=CC/1=C/C(F)F < OC1=CC/1=C\C(F)F < OC1=C(C=C(F)F)C1
0.0, 1.1 ± 0.6, 33.0 ± 0.6, 35.6 ± 0.6, 38.5 ± 0.6